Computed reactant, transition state and product (gas phase, no zero-point energy; machine-learned potential, ±0.5 kcal/mol)

C=CC(Br)=C=NC → C/N=C1\CC=C1Br (ring closure (ring of 4))

13
reactant, positions in Å
C -1.739 1.362 -0.721
C -1.048 1.729 0.363
C 0.065 0.976 0.932
Br 1.267 1.900 2.076
C 0.313 -0.300 0.717
N 0.459 -1.505 0.626
C 1.259 -2.130 -0.424
H -1.482 0.477 -1.287
H -2.586 1.943 -1.053
H -1.310 2.633 0.896
H 2.070 -2.674 0.052
H 0.632 -2.849 -0.946
H 1.663 -1.404 -1.129

13
transition state, 27.7 kcal/mol above the reactant
C -0.900 1.203 -0.717
C -0.749 1.831 0.544
C 0.251 1.154 1.209
Br 1.400 1.738 2.577
C 0.323 -0.070 0.552
N 0.470 -1.285 0.610
C 0.511 -2.146 -0.556
H -0.053 1.194 -1.384
H -1.873 1.091 -1.183
H -1.390 2.590 0.974
H 1.484 -2.631 -0.602
H -0.245 -2.920 -0.444
H 0.331 -1.590 -1.478

13
product, -5.6 kcal/mol relative to the reactant
C -0.665 0.894 -0.559
C -0.530 1.963 0.521
C 0.205 1.181 1.334
Br 0.973 1.414 3.009
C 0.180 0.032 0.414
N 0.661 -1.130 0.471
C 0.411 -2.015 -0.652
H -0.180 1.120 -1.508
H -1.677 0.528 -0.733
H -0.898 2.972 0.598
H 1.366 -2.341 -1.060
H -0.105 -2.901 -0.286
H -0.182 -1.559 -1.449

Bond lengths, start to saddle to product (Å; atoms in order): C1–C5 3.01, 2.17, 1.55


C=C(SC)C(C)(C)O → C/[S+]=C(/C)C(C)(C)[O-] ([1,4] hydrogen shift)

20
reactant, positions in Å
C 0.024 -2.021 -1.213
C -0.274 -0.926 -0.503
S -1.947 -0.362 -0.648
C -1.867 1.422 -0.907
C 0.694 -0.335 0.522
C 1.237 1.017 0.067
C 0.044 -0.231 1.891
O 1.802 -1.213 0.703
H 0.942 -2.564 -1.043
H -0.675 -2.411 -1.939
H -2.871 1.704 -1.224
H -1.628 1.963 0.004
H -1.167 1.677 -1.696
H 0.466 1.779 0.021
H 1.998 1.340 0.776
H 1.690 0.931 -0.923
H 0.771 0.161 2.600
H -0.825 0.423 1.864
H -0.277 -1.217 2.222
H 2.371 -1.138 -0.066

20
transition state, 55.9 kcal/mol above the reactant
C 0.211 -2.155 -0.925
C -0.227 -0.859 -0.503
S -1.740 -0.350 -1.012
C -1.860 1.433 -0.765
C 0.839 -0.227 0.431
C 1.272 1.159 -0.073
C 0.167 -0.118 1.822
O 1.872 -1.087 0.470
H 0.263 -2.872 -0.104
H -0.255 -2.562 -1.815
H -2.872 1.686 -1.073
H -1.721 1.697 0.279
H -1.143 1.950 -1.392
H 0.535 1.947 0.081
H 2.170 1.406 0.491
H 1.542 1.113 -1.129
H 0.889 0.339 2.497
H -0.742 0.486 1.810
H -0.068 -1.114 2.188
H 1.376 -1.874 -0.773

20
product, 52.1 kcal/mol relative to the reactant
C 0.162 -2.218 -0.843
C -0.122 -0.807 -0.526
S -1.638 -0.304 -1.044
C -1.794 1.471 -0.789
C 0.960 -0.191 0.368
C 1.320 1.267 0.029
C 0.097 -0.211 1.726
O 1.999 -0.962 0.505
H 0.364 -2.742 0.094
H -0.604 -2.712 -1.435
H -2.812 1.702 -1.096
H -1.660 1.737 0.253
H -1.090 2.007 -1.417
H 0.502 1.978 0.122
H 2.105 1.541 0.730
H 1.735 1.315 -0.977
H 0.781 0.209 2.458
H -0.825 0.372 1.688
H -0.119 -1.242 1.996
H 1.145 -2.210 -1.331

Bond lengths, start to saddle to product (Å; atoms in order): O8–H20 0.96, 1.55, 2.38; C1–H20 2.76, 1.21, 1.10